Easiest reactions found, calculated (gas phase, no zero-point energy; reactants and products apart; ±0.7 kcal/mol)

reaction, reaction energy, barrier (kcal/mol)
CC(Cl)=C=CN.C[C@H]1C[C@@H]1C=O -> C/C(Cl)=C(\C=N)[C@H](O)[C@H]1C[C@@H]1C | -31.0 | 10.6
C=C(CS)C([SiH3])(Cl)C(=O)S -> C=C(CS)C([SiH3])(Cl)C(O)=S | +4.7 | 34.2
C=C(CS)C([SiH3])(Cl)C(=O)S -> C/C(CS)=C(/[SiH3])Cl.O=C=S | -12.8 | 34.6
C=C(CS)C([SiH3])(Cl)C(=O)S -> C=C1CS[C@](O)(S)[C@@]1([SiH3])Cl | -1.0 | 41.4
C=C(CS)C([SiH3])(Cl)C(=O)S -> C=C(CS)C([SiH2]Cl)C(=O)S | -43.6 | 47.5
C=C(CS)C([SiH3])(Cl)C(=O)S -> C[C@](Cl)(CS)[C@]1([SiH3])SC1=O | -0.9 | 50.7
C=C(CS)C([SiH3])(Cl)C(=O)S -> C[C@]1([C@]([SiH3])(Cl)C(=O)S)CS1 | -7.2 | 52.3
C=C(CS)C([SiH3])(Cl)C(=O)S -> O[C@]1(S)C/C(=C/S)[C@@]1([SiH3])Cl | +14.5 | 65.8
C=C(CS)C([SiH3])(Cl)C(=O)S -> C=C(CS)C([SiH3])Cl.O=C=S | -8.5 | 67.1